Calculated reactions, lowest barriers found (electronic energies, gas phase; relative to separate molecules; products apart, ions in contact; machine-learned potential, ±0.8 kcal/mol)

Reactant: C[N+](C)=CC(CCl)[N+](=O)[O-]
Product: C[N+](C)=C/C=C\Cl.O=NO
Reaction energy: -6.5 kcal/mol
Barrier: 42.8 kcal/mol

Reactant: C[N+](C)=CC(CCl)[N+](=O)[O-]
Product: C[N+](C)(/C=C/CCl)ON=O
Reaction energy: 35.7 kcal/mol
Barrier: 57.5 kcal/mol

Reactant: C[N+](C)=CC(CCl)[N+](=O)[O-]
Product: C.C=[N+]=CC(CCl)[N+](=O)[O-]
Reaction energy: 35.1 kcal/mol
Barrier: 96.5 kcal/mol

---

Reactant: C=[N+](C)[O-].CSC(=O)CCO
Product: CSC(=O)CC(O)CN(C)O
Reaction energy: -22.3 kcal/mol
Barrier: 50.1 kcal/mol

Reactant: C=[N+](C)[O-].CSC(=O)CCO
Product: CON(C)CSC(=O)CCO
Reaction energy: -8.9 kcal/mol
Barrier: 66.6 kcal/mol

Reactant: C=[N+](C)[O-].CSC(=O)CCO
Product: C=NO.COCCC(=O)SC
Reaction energy: 0.3 kcal/mol
Barrier: 70.7 kcal/mol

Reactant: C=[N+](C)[O-].CSC(=O)CCO
Product: C=C(OCN(C)OCO)SC
Reaction energy: 11.8 kcal/mol
Barrier: 81.3 kcal/mol

---

Reactant: CCO.CSC(=O)CC=O
Product: CCOC(O)CC(=O)SC
Reaction energy: -17.4 kcal/mol
Barrier: 32.5 kcal/mol

Reactant: CCO.CSC(=O)CC=O
Product: CCOC(=O)CC=O.CS
Reaction energy: -5.2 kcal/mol
Barrier: 38.2 kcal/mol

Reactant: CCO.CSC(=O)CC=O
Product: CSC(=O)CC(O)CCO
Reaction energy: -17.2 kcal/mol
Barrier: 76.4 kcal/mol

---

Reactant: C/N=C(\N)C(O)(Cl)CCCO
Product: C/N=C(\N)C(=O)CCCO.Cl
Reaction energy: 8.6 kcal/mol
Barrier: 33.3 kcal/mol

Reactant: C/N=C(\N)C(O)(Cl)CCCO
Product: C/N=C(N)/C(Cl)=C\CCO.O
Reaction energy: 16.3 kcal/mol
Barrier: 83.2 kcal/mol

Reactant: C/N=C(\N)C(O)(Cl)CCCO
Product: C/N=C(\N)C(=O)Cl.CCCO
Reaction energy: 14.5 kcal/mol
Barrier: 92.8 kcal/mol

---

Reactant: NC(C=O)C=S.O=C1NCCN1
Product: N/C(C=O)=C/S.O=C1NCCN1
Reaction energy: -8.1 kcal/mol
Barrier: 14.5 kcal/mol

Reactant: NC(C=O)C=S.O=C1NCCN1
Product: N[C@@H](C=S)[C@H](O)N1CCNC1=O
Reaction energy: -19.4 kcal/mol
Barrier: 32.9 kcal/mol

---

Reactant: C=COC.CSC(=O)C[SiH3]
Product: COC(C)O/C(=C\[SiH3])SC
Reaction energy: 0.1 kcal/mol
Barrier: 34.8 kcal/mol

Reactant: C=COC.CSC(=O)C[SiH3]
Product: COCC[SiH2]CC(=O)SC
Reaction energy: -28.2 kcal/mol
Barrier: 51.7 kcal/mol